Computed reactions, easiest found (gas phase, no zero-point energy; reactants and products apart; machine-learned potential, ±0.8 kcal/mol)

**C/C(S)=N/N.CC1(C)CCP1**

| product | barrier (kcal/mol) | reaction energy (kcal/mol) |
|---|---|---|
| C/C(=N/N)[PH]1(S)CCC1(C)C | 34.6 | +6.7 |

---

**CON1CCC2(O)CC(F)=C12**

| product | barrier (kcal/mol) | reaction energy (kcal/mol) |
|---|---|---|
| C=C(F)C1=C(O)CCN1OC | 30.4 | -25.0 |
| C=O.O[C@]12CCN=C1[C@H](F)C2 | 34.2 | -26.4 |
| CO[C@]1(F)C[C@]2(O)CCN=C21 | 41.6 | -47.6 |
| C=O.O[C@]12CCN=C1[C@@H](F)C2 | 42.1 | -27.3 |